Calculated reaction path (electronic energies, gas phase; machine-learned potential, ±0.5 kcal/mol)

CN1NC1(C)C → C/N=[NH+]\[C-](C)C (ring opening)

Start (Å)
C -0.18 -2.01 -0.43
N 0.04 -1.00 0.60
N -1.21 -0.20 0.81
C -0.02 0.39 0.21
C -0.14 0.82 -1.22
C 0.83 1.29 1.07
H 0.78 -2.21 -0.92
H -0.92 -1.72 -1.18
H -0.52 -2.92 0.05
H -1.21 0.01 1.81
H -0.44 1.87 -1.26
H 0.82 0.72 -1.73
H -0.89 0.25 -1.76
H 1.82 1.42 0.62
H 0.95 0.86 2.06
H 0.37 2.28 1.15

Saddle point (Å), 48.5 kcal/mol above the start
C 0.38 -1.91 -0.16
N -0.11 -1.29 1.06
N -1.16 -0.42 0.77
C -0.41 0.63 0.20
C -0.68 1.00 -1.21
C 0.85 1.16 0.82
H 1.35 -1.51 -0.47
H -0.33 -1.83 -0.99
H 0.54 -2.97 0.07
H -1.67 -0.19 1.61
H -0.47 2.05 -1.38
H -0.04 0.43 -1.89
H -1.72 0.78 -1.48
H 1.75 0.79 0.32
H 0.92 0.89 1.87
H 0.86 2.25 0.71

Product (Å), +14.3 kcal/mol from the start
C 0.84 -1.92 0.92
N -0.49 -1.46 1.28
N -0.91 -0.42 0.58
C -0.38 0.49 -0.23
C -1.34 1.40 -0.93
C 1.08 0.77 -0.36
H 1.66 -1.35 1.37
H 0.99 -1.93 -0.17
H 0.92 -2.94 1.28
H -1.91 -0.32 0.71
H -1.14 2.44 -0.70
H -1.27 1.29 -2.02
H -2.38 1.18 -0.66
H 1.58 0.17 -1.12
H 1.61 0.63 0.58
H 1.20 1.81 -0.65

Bond lengths, start to saddle to product (Å; atoms in order): N2-C4 1.44, 2.12, 2.47